C[Si](C)(C)C1CN1 with 8 partners: lowest calculated barriers found (electronic energies, gas phase; relative to separate molecules; products apart, ions in contact; closed-shell steps only; ±3 kJ/mol)

- hydrogen chloride → C[Si](C)(C)C1C[NH2+]1.[Cl-] (barrier -42 kJ/mol, reaction energy -49 kJ/mol)
- water → C.C[Si](C)(O)C1CN1 (barrier 208 kJ/mol, reaction energy -115 kJ/mol)
- methanethiol → CN1CC1[Si](C)(C)C.S (barrier 296 kJ/mol, reaction energy 2 kJ/mol)
- vinyl alcohol → C[Si](C)(C)C1CN1CCO (barrier 243 kJ/mol, reaction energy -80 kJ/mol)
- ammonia → C.C[Si](C)(N)C1CN1 (barrier 225 kJ/mol, reaction energy -63 kJ/mol)
- methyl vinyl ether → CO[C@H](C)N1C[C@@H]1[Si](C)(C)C (barrier 205 kJ/mol, reaction energy -96 kJ/mol)
- diazomethane → C=N.C=N/N=C\[Si](C)(C)C (barrier 193 kJ/mol, reaction energy -47 kJ/mol)
- formonitrile oxide → C[Si](C)(C)C1CN1/C=N\O (barrier 66 kJ/mol, reaction energy -142 kJ/mol)